Calculated reactions, lowest barriers found (electronic energies, gas phase; reactants and products apart; machine-learned potential)

reactant: C=CC(=C)C.FC/C=C\CCl
product: CC1=CC[C@H](CCl)[C@H](CF)C1
reaction energy: -197 ± 3 kJ/mol
barrier: 99 ± 3 kJ/mol

reactant: C=CC(=C)C.FC/C=C\CCl
product: C=C(C)[C@H](C)[C@@H](/C=C/Cl)CF
reaction energy: -91 ± 3 kJ/mol
barrier: 145 ± 3 kJ/mol

reactant: C=CC(=C)C.FC/C=C\CCl
product: C=CC(C)(C)C(/C=C/Cl)CF
reaction energy: -81 ± 3 kJ/mol
barrier: 154 ± 3 kJ/mol

* * *

reactant: C=CC(=C)C.COC(=O)/C=C/CCl
product: COC(=O)[C@H]1CC(C)=CC[C@@H]1CCl
reaction energy: -189 ± 4 kJ/mol
barrier: 72 ± 4 kJ/mol

reactant: C=CC(=C)C.COC(=O)/C=C/CCl
product: C=C=C(C)COC(/C=C/CCl)OC
reaction energy: 130 ± 4 kJ/mol
barrier: 301 ± 4 kJ/mol

* * *

reactant: CP(C)/C=C/CCl.CS
product: CSC(CCCl)P(C)C
reaction energy: -98 ± 3 kJ/mol
barrier: 185 ± 9 kJ/mol

reactant: CP(C)/C=C/CCl.CS
product: CSC(CCl)CP(C)C
reaction energy: -91 ± 3 kJ/mol
barrier: 202 ± 3 kJ/mol

reactant: CP(C)/C=C/CCl.CS
product: CP(C)C(CS)CCCl
reaction energy: -91 ± 3 kJ/mol
barrier: 368 ± 3 kJ/mol

* * *

reactant: CS.[SiH3]/C=C\CCl
product: CSC(C[SiH3])CCl
reaction energy: -106 ± 2 kJ/mol
barrier: 172 ± 2 kJ/mol

reactant: CS.[SiH3]/C=C\CCl
product: CSC([SiH3])CCCl
reaction energy: -100 ± 2 kJ/mol
barrier: 183 ± 2 kJ/mol

reactant: CS.[SiH3]/C=C\CCl
product: C=CCCl.CS[SiH3]
reaction energy: -61 ± 2 kJ/mol
barrier: 229 ± 2 kJ/mol

* * *

reactant: CS.ClC/C=C/C1CCC1
product: CSC(CCl)CC1CCC1
reaction energy: -90 ± 3 kJ/mol
barrier: 200 ± 3 kJ/mol

reactant: CS.ClC/C=C/C1CCC1
product: CSC(CCCl)C1CCC1
reaction energy: -97 ± 3 kJ/mol
barrier: 204 ± 3 kJ/mol

* * *

reactant: CS.O=C(O)C/C=C/CCl
product: CSC(CCCl)CC(=O)O
reaction energy: -99 ± 3 kJ/mol
barrier: 226 ± 3 kJ/mol

* * *

reactant: CC(=O)O/C=C\CCl.CS
product: CSC(C)(O)O/C=C\CCl
reaction energy: 12 ± 3 kJ/mol
barrier: 167 ± 3 kJ/mol

reactant: CC(=O)O/C=C\CCl.CS
product: CSC(CCCl)OC(C)=O
reaction energy: -105 ± 3 kJ/mol
barrier: 192 ± 3 kJ/mol

* * *

reactant: CS.O=C(O)/C=C/CCl
product: CSC(CCl)CC(=O)O
reaction energy: -94 ± 3 kJ/mol
barrier: 205 ± 3 kJ/mol

reactant: CS.O=C(O)/C=C/CCl
product: OC(O)=CC(CS)CCl
reaction energy: 6 ± 3 kJ/mol
barrier: 238 ± 3 kJ/mol